Easiest reactions found, calculated (gas phase, no zero-point energy; reactants and products apart; closed-shell steps only)

Start: CS[C@@]1(Cl)NO[C@@H]1C
  CSC1=NOC1C.Cl   Ea = 21.9 ± 0.6 kcal/mol; energy change 2.2 ± 0.6 kcal/mol  (loss of hydrogen chloride)
  C/[S+]=C(\Cl)C(C)O[NH-]   Ea = 42.2 ± 2.1 kcal/mol; energy change 40.5 ± 2.1 kcal/mol  (ring opening)
  CC1ON=C1Cl.CS   Ea = 58.4 ± 0.6 kcal/mol; energy change 13.0 ± 0.6 kcal/mol  (loss of methanethiol)

Start: C=C1C(=C=O)C1Br
  C=C1C=C1C(=O)Br   Ea = 40.7 ± 0.6 kcal/mol; energy change 3.0 ± 0.5 kcal/mol  ([1,3] shift of a group)
  C=C(Br)C=C=C=O   Ea = 50.4 ± 0.5 kcal/mol; energy change -13.6 ± 0.5 kcal/mol
  O=C=C1C=C1CBr   Ea = 54.9 ± 2.1 kcal/mol; energy change 21.3 ± 0.5 kcal/mol  ([1,3] shift of a group)
  O=C1CC2=C1C2Br   Ea = 64.7 ± 0.6 kcal/mol; energy change 43.7 ± 0.5 kcal/mol  (ring closure (ring of 4))

Start: C=C1C(N)CON1C
  C=C(C=[NH2+])[N-]C.C=O   Ea = 42.6 ± 2.1 kcal/mol; energy change 20.5 ± 0.6 kcal/mol  (retro-[3+2] cycloaddition)
  C/N=C(\C)C(N)C=O   Ea = 47.0 ± 2.1 kcal/mol; energy change -37.6 ± 0.6 kcal/mol
  C=NC(=C)C(N)CO   Ea = 57.0 ± 0.6 kcal/mol; energy change -24.5 ± 0.6 kcal/mol
  C=C(N)C(=C)N(C)O   Ea = 82.1 ± 0.6 kcal/mol; energy change 2.2 ± 0.6 kcal/mol

Start: CN1CC(Cl)C1.F[C@@]12CS[C@@H]1C2
  C[N+]1(C2CC2(F)C[S-])CC(Cl)C1   Ea = 45.2 ± 0.8 kcal/mol; energy change 10.1 ± 0.8 kcal/mol
  CN1CC(Cl)(SCC2(F)CC2)C1   Ea = 68.8 ± 2.2 kcal/mol; energy change -23.9 ± 0.8 kcal/mol

Start: C=C/C=C1/CCNCO1
  C=CCC(=O)CCN=C   Ea = 42.9 ± 0.6 kcal/mol; energy change 4.2 ± 0.6 kcal/mol
  C=C/C=C(\O)CCN=C   Ea = 48.5 ± 0.7 kcal/mol; energy change 6.4 ± 0.6 kcal/mol
  C1=CC2(C1)CCNCO2   Ea = 57.6 ± 0.6 kcal/mol; energy change 12.7 ± 0.6 kcal/mol  (ring closure (ring of 4))
  C=C=CC(=O)CCNC   Ea = 61.4 ± 0.6 kcal/mol; energy change 17.7 ± 0.6 kcal/mol
  C/C=C\[C@@]12CCN[C@@H]1O2   Ea = 68.3 ± 2.1 kcal/mol; energy change 7.2 ± 0.6 kcal/mol

Start: C#CPOC.C=C=NSCBr
  COP=C=C/C(C)=N\SCBr   Ea = 31.5 ± 0.8 kcal/mol; energy change -43.4 ± 0.8 kcal/mol  (addition)
  COP=C=C/C(C)=N/SCBr   Ea = 34.8 ± 0.8 kcal/mol; energy change -47.7 ± 0.8 kcal/mol  (addition)